Easiest reactions found, calculated (gas phase, electronic energies; reactants and products apart; closed-shell steps only; machine-learned potential, ±3 kJ/mol)

From CC[C@H](Br)[C@@](F)(CC)ON

| product | barrier (kJ/mol) | reaction energy (kJ/mol) |
|---|---|---|
| CC/C(Br)=C(\CC)ON.F | 218 | +93 |

---

From CCCSC=S.O[C@H]1[SiH2][C@@H]1S

| product | barrier (kJ/mol) | reaction energy (kJ/mol) |
|---|---|---|
| CCCS[C@@H](S)O[C@H]1[SiH2][C@@H]1S | 141 | -26 |
| CC[C@H]([SiH2][C@H](S)CO)SC=S | 251 | -173 |